Computed reactions and their energies (gas phase, no zero-point energy; products apart; ±0.6 kcal/mol)

reaction, reaction energy (kcal/mol)
N=C1OCC=C(N)O1 -> C=CC(N)=O.N=C=O | -17
N=C1OCC=C(N)O1 -> N=C=CCOC(=N)O | +14
N=C1OCC=C(N)O1 -> N=C1CCOC(=N)O1 | -7